Lowest calculated barriers found (gas phase, no zero-point energy; relative to separate molecules; ±0.8 kcal/mol)

Reactant: C=NC(=O)N=N.CN(CF)SN
Product: N=N/C(O)=N/CCN(CF)SN
Barrier: 43.5 kcal/mol
Reaction energy: -21.3 kcal/mol

Reactant: C=NC(=O)N=N.CN(CF)SN
Product: C=N/C(O)=N/NCN(CF)SN
Barrier: 50.4 kcal/mol
Reaction energy: -26.1 kcal/mol